Isomers, calculated energies in kJ/mol (electronic energies, gas phase; best shapes found; ±2 kJ/mol)

NNC(=O)CC=S < C=C(NN)OC=S < C=C([NH+]=N)OC[S-]
0, 109, 266